Calculated reactions, lowest barriers found (electronic energies, gas phase; reactants and products apart; closed-shell steps only)

{
  "reactant": "C/C(=C/O)C(O)ON",
  "reactions_ev": [
    {
      "product": "C/C(C=O)=C/O.NO",
      "reaction_energy": 0.29,
      "barrier": 1.53,
      "error": 0.03
    },
    {
      "product": "C/C(=C/O)CO.N=O",
      "reaction_energy": 1.53,
      "barrier": 2.36,
      "error": 0.02
    },
    {
      "product": "C/C(=C\\O)CO.N=O",
      "reaction_energy": 1.61,
      "barrier": 2.48,
      "error": 0.02
    },
    {
      "product": "C/C=C/O.NOC=O",
      "reaction_energy": 0.34,
      "barrier": 3.62,
      "error": 0.03
    }
  ]
}

---

{
  "reactant": "C#CSC(CCC)/N=C/C",
  "reactions_ev": [
    {
      "product": "CCC/C=N/C(C)C=C=S",
      "reaction_energy": -0.59,
      "barrier": 0.87,
      "error": 0.03,
      "type": "[3,3] sigmatropic shift"
    },
    {
      "product": "C/C=N/[C@H]1C[C@H](C)C[C]S1",
      "reaction_energy": 0.36,
      "barrier": 2.71,
      "error": 0.03
    },
    {
      "product": "C/C=N/[C@H]1C[C@@H](C)C[C]S1",
      "reaction_energy": 0.35,
      "barrier": 2.93,
      "error": 0.03
    },
    {
      "product": "C#CSC(CCC)NC=C",
      "reaction_energy": 0.22,
      "barrier": 3.15,
      "error": 0.03,
      "type": "[1,3] hydrogen shift"
    }
  ]
}

---

{
  "reactant": "CC1=C(C)[C@](O)(Cl)[C@H]1C",
  "reactions_ev": [
    {
      "product": "CC1=C(C)C(C)C1=O.Cl",
      "reaction_energy": 0.18,
      "barrier": 1.04,
      "error": 0.03,
      "type": "loss of hydrogen chloride"
    },
    {
      "product": "C/C=C(\\C)C(C)C(=O)Cl",
      "reaction_energy": -0.71,
      "barrier": 3.1,
      "error": 0.03
    },
    {
      "product": "CC/C(C)=C(/C)C(=O)Cl",
      "reaction_energy": -0.71,
      "barrier": 3.21,
      "error": 0.03
    },
    {
      "product": "C=C1C(C)=C(Cl)C1C.O",
      "reaction_energy": 0.77,
      "barrier": 3.55,
      "error": 0.03,
      "type": "loss of water"
    }
  ]
}

---

{
  "reactant": "C=C[C@H]1C[C@@H](CC)C1=O",
  "reactions_ev": [
    {
      "product": "C=CC=C.CCC=C=O",
      "reaction_energy": 1.06,
      "barrier": 2.26,
      "error": 0.02,
      "type": "retro-[2+2] cycloaddition"
    },
    {
      "product": "C=C[C@@]1(C=O)C[C@H]1CC",
      "reaction_energy": 0.23,
      "barrier": 2.94,
      "error": 0.02
    },
    {
      "product": "C=CC(C=O)C/C=C/C",
      "reaction_energy": 0.16,
      "barrier": 3.06,
      "error": 0.02
    },
    {
      "product": "C=C[C@H]1C[C@@]1(C=O)CC",
      "reaction_energy": 0.22,
      "barrier": 3.19,
      "error": 0.02
    },
    {
      "product": "C=CC1=C(O)C(CC)C1",
      "reaction_energy": 0.36,
      "barrier": 3.22,
      "error": 0.02
    },
    {
      "product": "C=CC1CC(CC)=C1O",
      "reaction_energy": 0.55,
      "barrier": 3.51,
      "error": 0.02
    }
  ]
}

---

{
  "reactant": "CCN(O)C(C)N",
  "reactions_ev": [
    {
      "product": "C/C=N/C(C)N.O",
      "reaction_energy": -1.08,
      "barrier": 2.58,
      "error": 0.02,
      "type": "loss of water"
    },
    {
      "product": "CC/N=C(/C)N.O",
      "reaction_energy": -1.43,
      "barrier": 2.73,
      "error": 0.02,
      "type": "loss of water"
    },
    {
      "product": "CCNC(C)(N)O",
      "reaction_energy": -1.7,
      "barrier": 2.86,
      "error": 0.02
    }
  ]
}

---

{
  "reactant": "C=NC1=CC1C.N=COCO",
  "reactions_ev": [
    {
      "product": "C[C@H]1C2=NCN[C@@H](OCO)[C@@H]21",
      "reaction_energy": -1.3,
      "barrier": 1.18,
      "error": 0.03,
      "type": "[4+2] cycloaddition"
    },
    {
      "product": "C[C@H]1C2=NC[C@@H](OCO)N[C@H]21",
      "reaction_energy": -1.21,
      "barrier": 1.66,
      "error": 0.03,
      "type": "[4+2] cycloaddition"
    },
    {
      "product": "C=N[C@]1(OCOC=N)C[C@H]1C",
      "reaction_energy": -1.71,
      "barrier": 1.67,
      "error": 0.03,
      "type": "addition"
    },
    {
      "product": "C=NC1=C(C)[C@H]1[C@H](N)OCO",
      "reaction_energy": -0.68,
      "barrier": 1.89,
      "error": 0.03,
      "type": "addition"
    }
  ]
}

---

{
  "reactant": "C[C@H]1[C@H](C=O)C[C@@]1(C)N",
  "reactions_ev": [
    {
      "product": "C=CC(C)(N)C/C=C/O",
      "reaction_energy": 0.4,
      "barrier": 2.42,
      "error": 0.03
    },
    {
      "product": "C=CC(C=O)C[C-](C)[NH3+]",
      "reaction_energy": 2.62,
      "barrier": 3.29,
      "error": 0.03
    },
    {
      "product": "C=C1C[C@@H](C=O)[C@@H]1C.N",
      "reaction_energy": 0.91,
      "barrier": 3.31,
      "error": 0.03,
      "type": "loss of ammonia"
    },
    {
      "product": "CCC(C=O)CC(C)=N",
      "reaction_energy": -0.38,
      "barrier": 3.75,
      "error": 0.03
    },
    {
      "product": "C[C@H]1CC(=O)C[C@@]1(C)N",
      "reaction_energy": -1.09,
      "barrier": 4.79,
      "error": 0.03
    }
  ]
}

---

{
  "reactant": "C#CC(=N)C=O.N=C1OCNO1",
  "reactions_ev": [
    {
      "product": "O=CC1=C=CC2(NN1)OCNO2",
      "reaction_energy": 0.54,
      "barrier": 2.46,
      "error": 0.04,
      "type": "[4+2] cycloaddition"
    },
    {
      "product": "N=C(C=O)/C=C\\N=C1\\OCNO1",
      "reaction_energy": -1.74,
      "barrier": 3.14,
      "error": 0.04,
      "type": "addition"
    }
  ]
}